Calculated barriers (gas phase, electronic energies; from a machine-learned potential, ±0.4 kcal/mol)

**N/C=C(/F)S**

| product | barrier (kcal/mol) |
|---|---|
| F.NC=C=S | 53.0 |
| N=CC(F)S | 65.2 |